Isomers by computed energy, kcal/mol (gas phase, no zero-point energy; best shapes found; from a machine-learned potential, ±0.7 kcal/mol)

| isomer | energy |
|---|---|
| C=C(C)C(=P)/C=N/N=C/C | 0.0 |
| C=C(C)C(P)=C=N/N=C/C | 11.9 |
| C=C(C)C1=C=NNC(C)P1 | 17.1 |